[1,2] shift of a group: 9 computed examples (gas phase, no zero-point energy; closed-shell steps only; machine-learned potential)

(barrier, reaction energy; kJ/mol)
NC1COOS1>>NC1COS1=O  24 ± 2  -214 ± 2
BrONC1CCC=N1>>[O-][NH+](Br)C1CCC=N1  52 ± 9  -28 ± 2
CP(C)(F)=C[CH-]C#N>>CC([CH-]C#N)P(C)F  112 ± 2  -36 ± 2
CCC(O)OON=O>>CCC(O)O[N+](=O)[O-]  115 ± 9  -131 ± 2
CC(SSSN)C(=N)O>>CC(SS(N)=S)C(=N)O  211 ± 9  73 ± 3
CCC1(CC)NCONC1C>>CCC1(CC)NC[NH+]([O-])C1C  236 ± 9  43 ± 3
CC(C)(C#N)N=O>>C/C(C#N)=[N+](\C)[O-]  247 ± 2  -6 ± 2
FC[C@@]1(F)S[C@@H]1Br>>FCC1(F)[CH-][S+]1Br  248 ± 9  137 ± 2
F[C@@]1(O[C@H]2CO2)NOCPO1>>[O-][NH+]1CPOC1(F)OC1CO1  251 ± 9  61 ± 3